Calculated reactions, lowest barriers found (gas phase, no zero-point energy; reactants and products apart)

reactant: C1=CCC=C1.CCC1CN1
product: CC[C@H]1CN1[C@H]1C=CCC1
barrier: 41 ± 1 kcal/mol
reaction energy: -17 ± 1 kcal/mol

reactant: C1=CCC=C1.CCC1CN1
product: CCC1CN1C1CC=CC1
barrier: 48 ± 1 kcal/mol
reaction energy: -17 ± 1 kcal/mol

reactant: C1=CCC=C1.CCC1CN1
product: C[C@H]([C@H]1C=CCC1)[C@@H]1CN1
barrier: 54 ± 2 kcal/mol
reaction energy: -19 ± 1 kcal/mol

reactant: C1=CCC=C1.CCC1CN1
product: C1=C[C@H](CC[C@H]2CN2)CC1
barrier: 62 ± 2 kcal/mol
reaction energy: -18 ± 1 kcal/mol

reactant: C1=CCC=C1.c1coc(C2CN2)c1
product: C1=C[C@@H]2C[C@H]1[C@@H]1C=C([C@H]3CN3)O[C@@H]12
barrier: 23 ± 1 kcal/mol
reaction energy: -15 ± 1 kcal/mol

reactant: C1=CCC=C1.c1coc(C2CN2)c1
product: C1=C[C@H]2[C@H]3C=C[C@]([C@@H]4CN4)(O3)[C@H]2C1
barrier: 24 ± 1 kcal/mol
reaction energy: -10 ± 1 kcal/mol

reactant: C1=CCC=C1.c1coc(C2CN2)c1
product: C1=C[C@H]([C@@]2(c3ccco3)CN2)CC1
barrier: 52 ± 1 kcal/mol
reaction energy: -21 ± 1 kcal/mol

reactant: C1=CCC=C1.C=CC1CN1
product: C[C@H](C1C=CC=C1)[C@@H]1CN1
barrier: 30 ± 1 kcal/mol
reaction energy: -25 ± 1 kcal/mol

reactant: C1=CCC=C1.C=CC1CN1
product: C=C[C@H]1N[C@@H]1[C@H]1C=CCC1
barrier: 58 ± 1 kcal/mol
reaction energy: -22 ± 1 kcal/mol

reactant: C1=CCC=C1.FC(F)(F)OC1CN1
product: FC(F)(F)O[C@H]1CN1[C@H]1C=CCC1
barrier: 47 ± 1 kcal/mol
reaction energy: -16 ± 1 kcal/mol

reactant: C1=CCC=C1.FC(F)(F)OC1CN1
product: FC(F)(F)O[C@]1([C@@H]2C=CCC2)CN1
barrier: 54 ± 1 kcal/mol
reaction energy: -23 ± 1 kcal/mol

reactant: C1=CCC=C1.FC(F)(F)OC1CN1
product: FC(F)(F)O[C@H]1N[C@H]1[C@H]1C=CCC1
barrier: 54 ± 1 kcal/mol
reaction energy: -21 ± 1 kcal/mol

reactant: C1=CCC=C1.FC(F)(F)OC1CN1
product: FC(F)(F)O[C@]1([C@H]2C=CCC2)CN1
barrier: 56 ± 1 kcal/mol
reaction energy: -23 ± 1 kcal/mol

reactant: C1=CCC=C1.FC(F)(F)OC1CN1
product: FC(F)(F)O[C@H]1N[C@@H]1[C@H]1C=CCC1
barrier: 57 ± 1 kcal/mol
reaction energy: -22 ± 1 kcal/mol

reactant: C1=CCC=C1.C1CN1
product: C1=CC(N2CC2)CC1
barrier: 42 ± 1 kcal/mol
reaction energy: -16 ± 1 kcal/mol

reactant: C1=CCC=C1.C1CN1
product: C1=CCC(N2CC2)C1
barrier: 49 ± 1 kcal/mol
reaction energy: -17 ± 1 kcal/mol

reactant: C1=CCC=C1.C1CN1
product: C1=C[C@H]([C@@H]2CN2)CC1
barrier: 56 ± 1 kcal/mol
reaction energy: -22 ± 1 kcal/mol

reactant: C1=CCC=C1.C1CN1
product: C1=C[C@H]2CCN[C@H]2C1
barrier: 57 ± 2 kcal/mol
reaction energy: -46 ± 1 kcal/mol

reactant: C=[N+]=[N-].C[Si](C)(C)C1CN1
product: C=N.C=N/N=C\[Si](C)(C)C
barrier: 46 ± 1 kcal/mol
reaction energy: -11 ± 1 kcal/mol

reactant: C=[N+]=[N-].C[Si](C)(C)C1CN1
product: C=NN=C.C[Si](C)(C)C=N
barrier: 48 ± 1 kcal/mol
reaction energy: -9 ± 1 kcal/mol

reactant: C=[N+]=[N-].C[Si](C)(C)C1CN1
product: C=NN1NCC1[Si](C)(C)C
barrier: 54 ± 1 kcal/mol
reaction energy: -5 ± 1 kcal/mol